Isomers by computed energy, kJ/mol (gas phase, no zero-point energy; best shapes found; from a machine-learned potential)

CC(/C=C(/N)C#N)[SiH2]F  0
CC[C@@H]1[SiH2]N[C@@]1(F)C#N  133 ± 3
C[C@H]1[SiH2][C@@H]1[C@](N)(F)C#N  248 ± 3

CC(=S)OC1(Br)C=NCO1  0
CC(=O)SC1N=C1OCBr  108 ± 3
CC(=S)OC1(OCBr)C=N1  156 ± 3

C=CC(=C)OC(C)=O  0
C=C=CCOC(C)=O  55 ± 1
C=C=CCOC(=C)O  166 ± 1

CCC1(C)OCN=C1Cl  0
C=NC(C)(Cl)C(=O)CC  21 ± 3
C=NC(C)(Cl)/C(O)=C/C  63 ± 3

N[C@H](Cl)C(=O)[C@@H](F)C=O  0
N/C(Cl)=C(\O)C(F)C=O  34 ± 3
N/C(Cl)=C1\O[C@H](O)[C@@H]1F  78 ± 3

N/C=C1/CCC(=O)O1  0
N=C/C=C\CC(=O)O  29 ± 2
NC=C=CCC(=O)O  99 ± 2
NC=C=CC=C(O)O  188 ± 2